[1,3] hydrogen shift, calculated barrier and reaction energy (gas phase, electronic energies; closed-shell steps only; machine-learned potential, ±2 kJ/mol)

(barrier, reaction energy; kJ/mol)
C=CN(S)C(=C)NC | C=CN(S)/C(C)=N\C | 232 | -18
CC(C)(Cl)PN(N)C#CN=N | CC(C)(Cl)[P-]N([NH3+])C#CN=N | 182 | +157
NC1=C=C(O)CCC1 | NC1=CC(=O)CCC1 | 79 | -198
C/C(O)=C(/C)[C@@H](C)[C@H](N)O | CC(=O)[C@@H](C)[C@@H](C)[C@H](N)O | 256 | -53
CNC(C)(N)/N=C/N | CNC(C)(N)NC=N | 196 | -6
CC12CN1CC2=O | CC12CN1C=C2O | 350 | +106